Easiest reactions found, calculated (gas phase, no zero-point energy; relative to separate molecules)

Reactant: C=C(O)/C=C/C.C=N/C(C)=C\P
Product: C=N/C(C)=C\PC(C)/C=C(\C)O
Barrier: 26.8 ± 2.2 kcal/mol
Reaction energy: -24.5 ± 0.8 kcal/mol